Calculated barriers (electronic energies, gas phase; relative to separate molecules; closed-shell steps only; machine-learned potential)

Reactant: C#CC/C(O)=N\C
Product: C#CCC(=O)NC
Barrier: 140 ± 2 kJ/mol

Reactant: CC(N)C(=S)S
Product: CC(S)(S)C=N
Barrier: 182 ± 2 kJ/mol

Reactant: CC(N)C(=S)S
Product: C[C@@]1(N)S[C@@H]1S
Barrier: 182 ± 2 kJ/mol

Reactant: CC(N)C(=S)S
Product: CC1NC1(S)S
Barrier: 224 ± 2 kJ/mol

Reactant: CC(N)C(=S)S
Product: CC(N)=C(S)S
Barrier: 237 ± 2 kJ/mol

Reactant: CC(N)C(=S)S
Product: CC1NC1=S.S
Barrier: 289 ± 2 kJ/mol

Reactant: CCC1[SH+][BH-]1C.O=CC(O)CF
Product: CC[C@@H](S)B(C)[C@H](O)[C@H](O)CF
Barrier: 261 ± 4 kJ/mol